Easiest reactions found, calculated (gas phase, electronic energies; products apart; from a machine-learned potential, ±0.6 kcal/mol)

{"reactant": "C=C/C(=C/NCC)NO", "reactions_kcal_mol": [{"product": "C=CC(=N)/C=N/CC.O", "reaction_energy": -29, "barrier": 20, "type": "loss of water"}, {"product": "CCNC1CC=C1NO", "reaction_energy": 12, "barrier": 36, "type": "ring closure (ring of 4)"}, {"product": "C=C.C=CC(C=N)NO", "reaction_energy": 26, "barrier": 65, "type": "loss of ethylene"}]}